Loss of hydrogen chloride, calculated barrier (gas phase, no zero-point energy; closed-shell steps only; from a machine-learned potential)

(barrier; eV)
CC1=CCC(C)C1(Cl)Cl | CC1=CCC(C)=C1Cl.Cl | 1.80 ± 0.03
O=NC1=C(CCl)CC1 | C=C1CC=C1N=O.Cl | 2.75 ± 0.09
COC(N)(Cl)CN(C)C | CO/C(N)=C/N(C)C.Cl | 0.86 ± 0.03
COC(N)(Cl)CN(C)C | COC(=N)CN(C)C.Cl | 0.75 ± 0.03
N[C@H](Cl)[C@H](F)C(=S)[C@H](O)F | Cl.N=C[C@H](F)C(=S)[C@H](O)F | 0.96 ± 0.03
COC(N)(Cl)CN(C)C | CO/C(N)=C\N(C)C.Cl | 3.44 ± 0.03
N[C@]1(Cl)C[C@H]1C(=O)Cl | Cl.NC1(Cl)CC1=C=O | 1.94 ± 0.02
C=C[C@H](Br)[C@@](C)(Cl)CN | C=CC(Br)C(=C)CN.Cl | 2.13 ± 0.03
O=C(S)C1(Cl)CO1 | Cl.S=C1OC12CO2 | 2.03 ± 0.02
C/C(ON)=C(\P)Cl | CC(=C=P)ON.Cl | 2.78 ± 0.02